Calculated barriers (gas phase, electronic energies; relative to separate molecules; machine-learned potential)

C/C(F)=C/C(N)C=C=N

| product | barrier (kJ/mol) |
|---|---|
| C[C@@H](F)[C@@H]1[C@@H](N)[C@@H]1C#N | 157 ± 3 |
| C#CNC(C)(F)/C=C/N | 194 ± 3 |
| C/C(F)=C/C=N.C=C=N | 269 ± 3 |
| C/C(F)=C/C(N)CC#N | 277 ± 3 |
| C=C(N)/C=C(/C)F.[C-]#[NH+] | 296 ± 3 |
| CC1(F)CC(N)=CC1=N | 304 ± 3 |
| C=C(C)F.N=C=CC=N | 357 ± 3 |
| C[C@@H](F)[C@H]1N[C@H]1C=C=N | 367 ± 3 |

COCN1SN1C.CSC1=C(F)P1

| product | barrier (kJ/mol) |
|---|---|
| C/N=N/COC.CSC1=C(F)SP1 | 108 ± 4 |

F[C@@]1(Cl)N2C[C@@]21Br

| product | barrier (kJ/mol) |
|---|---|
| C=C(Br)/N=C(/F)Cl | 153 ± 2 |
| C=N/C(Br)=C(\F)Cl | 166 ± 2 |
| FC(Cl)(Br)C1=NC1 | 203 ± 9 |
| FC1(Br)CN=C1Cl | 205 ± 2 |
| C=C(Br)/N=C(\F)Cl | 208 ± 9 |
| FC1(Cl)N=C1CBr | 219 ± 9 |
| F[C@@]1(Cl)N=C[C@@H]1Br | 253 ± 9 |
| F[C@H](Cl)[C@]1(Br)C=N1 | 294 ± 9 |